[R]CS(=O)(=O)Cl with acetate (hydrogen transfer between molecules): computed barriers for 14 substituents R (gas phase, electronic energies; relative to the pair in contact; products in contact; lowest routes found; ±0.8 kcal/mol)

R = isopropyl: CC(=O)[O-].CC(C)CS(=O)(=O)Cl → CC(=O)O.CC(C)C=S(=O)([O-])Cl

R,barrier relative to R = H / kcal/mol,reaction energy / kcal/mol
methoxycarbonyl,-5.7,-15.0
nitro,-5.5,-6.6
carboxy,-5.4,-7.0
chloro,-4.7,-4.6
4-pyridyl,-2.0,-4.2
4-chlorophenyl,-1.6,-1.5
methylthio,-1.5,1.8
4-fluorophenyl,-1.5,-0.6
phenyl,-0.9,1.3
ethynyl,-0.1,-7.3
H,0.0,1.9
mercapto,1.0,6.3
isopropyl,1.8,6.4
dimethylamino,2.0,7.2
(R = H: 6.2 kcal/mol)